Computed activation energies (gas phase, electronic energies; relative to separate molecules; closed-shell steps only)

reaction, barrier (kJ/mol)
C=C/C=C(/[O-])O>>C/C=C\C(=O)[O-]  63 ± 1
C=C/C=C(/[O-])O>>[O-]C1(O)C=CC1  213 ± 1
C=C/C=C(/[O-])O>>O=[C-]/C=C\CO  278 ± 1
C=C(CC)SC.NSON=C=O>>CCC(CNSON=C=O)SC  299 ± 4
C=C(CC)SC.NSON=C=O>>C/C=C(\C/C([O-])=N\OSN)[SH+]C  329 ± 4